Loss of hydrogen sulfide: 6 computed examples (gas phase, no zero-point energy; products apart; closed-shell steps only; machine-learned potential, ±2 kJ/mol)

reaction energy in kJ/mol
CC(C)(F)C(C)(N)S → CC(=N)C(C)(C)F.S: 59
CC[C@@H]1O[C@]1(N)[C@@H](S)C[SiH3] → CC[C@@H]1O[C@]1(N)/C=C/[SiH3].S: 83
C=CC(OC)/C(O)=C(/O)S → C=CC(OC)C(O)=C=O.S: 114
C=C[C@@H]1[C@H](O)[C@@H]1S → C=C/C=C\C=O.S: -10
OC#CCCS → C=CC#CO.S: 81
N/C=C(/C=S)C(=S)S → N=CC(=C=S)C=S.S: 160